Isomers by computed energy, kcal/mol (electronic energies, gas phase; best shapes found; ±0.5 kcal/mol)

| isomer | energy |
|---|---|
| CCNC(=S)CC | 0.0 |
| CC/N=C(/C)SC | 12.6 |
| C=C(NCC)SC | 20.6 |
| C[CH-]/[NH+]=C(\C)SC | 45.2 |

| isomer | energy |
|---|---|
| CCC1(C)CCC(=N)S1 | 0.0 |
| C[C@H]1C(=N)CC[C@@]1(C)S | 5.3 |
| C[C@@H]1[C@@]2(C)CC[C@]1(N)S2 | 11.3 |